Lowest calculated barriers found (gas phase, no zero-point energy; products apart; closed-shell steps only)

From CC1C=C(Br)COC1
- C=C(Br)/C=C/C.C=O: ΔE 28.5 ± 0.6 kcal/mol, barrier 53.7 ± 0.6 kcal/mol
- C=C(Br)CC(C)C=O: ΔE 0.8 ± 0.6 kcal/mol, barrier 72.5 ± 0.6 kcal/mol
- C=C(C)/C=C(/Br)CO: ΔE 11.4 ± 0.6 kcal/mol, barrier 77.5 ± 0.6 kcal/mol
- CC1(C)C=C(Br)CO1: ΔE -0.9 ± 0.6 kcal/mol, barrier 88.9 ± 0.6 kcal/mol
- CC1COC/C1=C\Br: ΔE 3.6 ± 0.6 kcal/mol, barrier 93.8 ± 0.6 kcal/mol
- CCC1C=C(Br)CO1: ΔE 2.9 ± 0.6 kcal/mol, barrier 99.7 ± 0.6 kcal/mol

From CC/N=C(Cl)/C=C/OCC
- CCOC1C=C(Cl)N1CC: ΔE 26.2 ± 0.7 kcal/mol, barrier 42.5 ± 0.7 kcal/mol
- C=C.CC/N=C(\Cl)CC=O: ΔE 16.4 ± 0.7 kcal/mol, barrier 52.3 ± 0.7 kcal/mol
- CCNC(Cl)=C=COCC: ΔE 26.5 ± 0.7 kcal/mol, barrier 69.8 ± 0.7 kcal/mol

From CC#CNC(C)CON
- C/C=C/ON.CC=C=N: ΔE 8.0 ± 0.6 kcal/mol, barrier 51.5 ± 0.6 kcal/mol
- C=CCON.CC=C=N: ΔE 12.1 ± 0.6 kcal/mol, barrier 51.6 ± 0.6 kcal/mol
- C/C=C/ON.CC#CN: ΔE 18.7 ± 0.6 kcal/mol, barrier 80.2 ± 0.6 kcal/mol

From CC1(CCl)C=C1[SiH3]
- CC1(Cl)C=C([SiH3])C1: ΔE -20.8 ± 0.5 kcal/mol, barrier 45.5 ± 0.5 kcal/mol
- CC1(Cl)CC=C1[SiH3]: ΔE -21.5 ± 0.5 kcal/mol, barrier 48.3 ± 0.5 kcal/mol
- CC(C#C[SiH3])CCl: ΔE -21.7 ± 0.5 kcal/mol, barrier 53.1 ± 0.5 kcal/mol
- CC(C=C=[SiH2])CCl: ΔE 1.5 ± 0.5 kcal/mol, barrier 61.0 ± 2.1 kcal/mol

From CC=C=C(BCO)CC
- C=C.CCC#CBCO: ΔE 21.6 ± 0.6 kcal/mol, barrier 53.8 ± 0.6 kcal/mol
- CC=C=CCCBCO: ΔE 8.3 ± 0.6 kcal/mol, barrier 76.5 ± 0.6 kcal/mol
- BC(=C=CC)CC.C=O: ΔE 26.2 ± 0.6 kcal/mol, barrier 82.2 ± 0.8 kcal/mol

From CC(C)C(C)(CN)COO
- CC(C)C(C)(C=O)CN.O: ΔE -57.4 ± 0.7 kcal/mol, barrier 49.6 ± 2.2 kcal/mol